Computed reactant, transition state and product (electronic energies, gas phase; ±0.6 kcal/mol)

CC1CCCCB1CO → C/C=C/CCCBCO

Reactant (Å):
C 0.23 2.11 1.22
C -0.26 1.08 0.21
C 0.37 1.30 -1.17
C -0.05 0.25 -2.19
C 0.38 -1.15 -1.76
C -0.23 -1.55 -0.42
B -0.22 -0.43 0.68
C -0.27 -0.76 2.21
O -0.43 -2.12 2.60
H 1.30 1.98 1.42
H -0.29 2.03 2.18
H 0.10 3.12 0.85
H -1.35 1.23 0.08
H 1.47 1.27 -1.07
H 0.13 2.30 -1.53
H -1.14 0.27 -2.30
H 0.37 0.48 -3.16
H 1.47 -1.17 -1.68
H 0.12 -1.88 -2.53
H 0.20 -2.50 -0.07
H -1.30 -1.77 -0.57
H -1.05 -0.17 2.69
H 0.67 -0.37 2.64
H -0.44 -2.66 1.81

Transition state (Å), 34.0 kcal/mol above it:
C -0.59 2.24 1.14
C -0.67 1.15 0.11
C 0.33 0.99 -0.87
C 0.01 0.23 -2.14
C -0.06 -1.28 -1.86
C -0.51 -1.51 -0.41
B 0.20 -0.33 0.43
C 0.55 -0.38 1.99
O 1.38 -1.49 2.34
H 0.44 2.54 1.32
H -1.02 1.93 2.09
H -1.14 3.12 0.80
H -1.67 0.83 -0.18
H 1.31 -0.21 -0.13
H 1.19 1.63 -0.84
H -0.95 0.59 -2.50
H 0.75 0.45 -2.91
H 0.95 -1.69 -1.96
H -0.69 -1.78 -2.60
H -0.21 -2.51 -0.09
H -1.60 -1.48 -0.33
H -0.37 -0.42 2.59
H 1.09 0.50 2.33
H 1.07 -2.25 1.85

Product (Å), at 26.5 kcal/mol:
C 0.05 2.55 0.98
C -0.49 1.58 -0.02
C 0.19 1.15 -1.09
C -0.35 0.20 -2.12
C 0.25 -1.19 -1.91
C -0.05 -1.64 -0.48
B 0.56 -0.66 0.61
C -0.14 -0.58 2.04
O 0.13 -1.86 2.67
H 1.12 2.70 0.85
H -0.14 2.22 2.00
H -0.45 3.52 0.86
H -1.52 1.27 0.09
H 1.71 -0.36 0.53
H 1.22 1.47 -1.21
H -1.43 0.15 -2.02
H -0.12 0.57 -3.12
H 1.33 -1.15 -2.06
H -0.16 -1.88 -2.65
H 0.42 -2.62 -0.31
H -1.13 -1.78 -0.35
H -1.22 -0.40 2.02
H 0.30 0.15 2.72
H -0.29 -2.53 2.13

Bond lengths, start to saddle to product (Å; atoms in order): C2-B7 1.57, 1.75, 2.55; C3-H14 1.10, 1.72, 2.68; B7-H14 2.96, 1.25, 1.20